FCS with 5 partners: lowest calculated barriers found (gas phase, no zero-point energy; relative to separate molecules; products apart, ions in contact; from a machine-learned potential)

barrier and reaction energy in kcal/mol
ozone → O=[S+]CF.[O-]O   12.9 ± 0.6   -43.8 ± 2.1
N,N-dimethylvinylamine → CC(SCF)N(C)C   16.3 ± 0.6   -20.9 ± 0.6
boron trifluoride → F.FCSB(F)F   33.8 ± 0.5   19.4 ± 0.5
silane → FCS[SiH3].[H][H]   49.4 ± 0.3   -8.1 ± 0.3
hydrogen sulfide → F.SCS   51.0 ± 0.3   -8.1 ± 0.3